Lowest calculated barriers found (gas phase, electronic energies; products apart; ±0.6 kcal/mol)

From BC1COC(=C)N=C1C
1. C[C@H]1N=C2CB[C@H]1CO2; Ea = 42.2 kcal/mol   energy change 23.6 kcal/mol
2. BC1=C(C)N=C(C)OC1; Ea = 43.5 kcal/mol   energy change -17.4 kcal/mol  ([1,5] hydrogen shift)
3. BC(=C)/C(C)=N\C(=C)O; Ea = 50.4 kcal/mol   energy change 10.5 kcal/mol
4. B/C=C(/C)N=C=C.C=O; Ea = 55.3 kcal/mol   energy change 39.0 kcal/mol  (retro-[4+2] cycloaddition)
5. B[C@H](C=O)[C@H](C)N=C=C; Ea = 74.0 kcal/mol   energy change 17.4 kcal/mol
6. BC1COC(C)=NC1=C; Ea = 80.7 kcal/mol   energy change -8.5 kcal/mol  ([1,5] hydrogen shift)
7. BC(CO)/C(C)=N\C#C; Ea = 83.3 kcal/mol   energy change 28.3 kcal/mol